Computed reactions, easiest found (electronic energies, gas phase; reactants and products apart; closed-shell steps only)

reaction, barrier, reaction energy (kcal/mol)
CCOP(CC)N(C)O>>CCOP(O)(CC)=NC,46.3 ± 2.1,-56.2 ± 0.6
CCOP(CC)N(C)O>>C=NP(CC)OCC.O,61.6 ± 0.6,-22.5 ± 0.6
CCOP(CC)N(C)O>>C=C.CCP(O)N(C)O,69.9 ± 0.6,16.6 ± 0.6
CCC(F)[BH2-][SH+]CNCO>>CCC(F)BSCNCO.[H][H],30.8 ± 0.7,1.8 ± 0.7
CCC(F)[BH2-][SH+]CNCO>>C=O.CCC(F)[BH2-][SH+]CN,45.8 ± 0.7,16.3 ± 0.7
CCC(F)[BH2-][SH+]CNCO>>C=NC[SH+][BH2-]C(F)CC.O,55.8 ± 0.7,13.5 ± 0.7
C1O[C@H]2S[C@@H]2CS1>>SC1=COCSC1,28.4 ± 2.1,-29.9 ± 0.5
C1O[C@H]2S[C@@H]2CS1>>SC1=CCSCO1,32.7 ± 2.1,-29.5 ± 0.5
CC(N)(S)CN=S>>C=NS.CC(=N)S,23.7 ± 2.1,2.3 ± 2.1
CC(N)(S)CN=S>>C=NS.CC(N)=S,24.4 ± 2.1,-7.7 ± 2.1
CC(N)(S)CN=S>>CC1(N)CNSS1,27.8 ± 2.1,-33.5 ± 2.1
CC(N)(S)CN=S>>C=[NH+][S-].CC(N)=S,29.6 ± 2.1,-2.4 ± 2.1
CC(=O)N1NC(=O)S1.CC1OCPO1>>C[C@H]1OCP([C@@](C)(O)N2NC(=O)S2)O1,56.5 ± 2.2,-12.6 ± 1.0
O[SiH]1NC1=C=C=C=S>>O/[SiH]=[NH+]/C#CC#C[S-],30.3 ± 2.1,20.6 ± 2.1
CCC(N)(OC)N(C)O>>CCC(=N)N(C)O.CO,44.9 ± 0.7,10.1 ± 0.6
CCC(N)(OC)N(C)O>>C=NC(N)(CC)OC.O,62.7 ± 0.6,-21.8 ± 0.6
CCC(N)(OC)N(C)O>>CC.COC(=N)N(C)O,92.3 ± 0.6,9.4 ± 0.6
C=C(CN)CCOCC>>C=CC(=C)CN.CCO,68.8 ± 0.6,12.9 ± 0.6
C=CSC1(O)C=C(O)O1>>C=CS/C(O)=C/C(=O)O,7.7 ± 0.6,-49.3 ± 0.6
C=CSC1(O)C=C(O)O1>>CC=S.O=C=CC(=O)O,34.0 ± 0.6,-29.0 ± 0.7
C=CSC1(O)C=C(O)O1>>OC1=CC(O)(CC=S)O1,41.5 ± 0.7,-6.9 ± 0.7
S=c1cnoo1>>C#[N+][O-].O=C=S,3.0 ± 2.0,-36.7 ± 0.4
S=c1cnoo1>>O=N/C=C1\OS1,23.3 ± 0.5,21.5 ± 0.5
CC(C)C[C@H](Cl)[C@H](C)Cl>>CC(C)/C=C/C(C)Cl.Cl,54.8 ± 0.6,18.2 ± 0.6
CC(C)C[C@H](Cl)[C@H](C)Cl>>C=CC(Cl)CC(C)C.Cl,58.7 ± 0.6,20.5 ± 0.6
CC(C)C[C@H](Cl)[C@H](C)Cl>>C/C(Cl)=C\CC(C)C.Cl,60.1 ± 0.6,18.1 ± 0.6
CC(C)C[C@H](Cl)[C@H](C)Cl>>C/C=C(/Cl)CC(C)C.Cl,62.3 ± 0.6,17.8 ± 0.6
C=CC(=O)COSNC>>C=CC1(O)COSN1C,41.3 ± 0.6,3.8 ± 0.6
C=CC(=O)COSNC>>CN1CCC(=O)COS1,50.1 ± 0.6,-15.8 ± 0.6
C=CC(=O)COSNC>>C=CC(=O)CO.CN=S,60.1 ± 0.6,23.2 ± 2.1
C=CC(=O)COSNC>>C=C/C(O)=C\OSNC,67.0 ± 0.6,6.9 ± 0.6
C=CC(=O)COSNC>>C=C=C(O)COSNC,73.4 ± 0.6,24.6 ± 0.6